Calculated reactions (gas phase, electronic energies; relative to separate molecules)

From COC(Cl)=C=C=O
* COC#CC(=O)Cl, Ea = 35.5 ± 0.5 kcal/mol
* C=O.O=CC#CCl, Ea = 61.1 ± 0.5 kcal/mol

From N[C@@]12BN[C@@H]1C2.OC1=CS1
* N[C@]12C[C@H]1NB2CC(O)=S, Ea = 0.6 ± 0.7 kcal/mol

From CO/N=C(/C)Cl.N#CNO
* CONC(C)(Cl)N=C=NO, Ea = 28.6 ± 0.7 kcal/mol
* CO/N=C(/C)Cl.N=C=NO, Ea = 32.3 ± 0.7 kcal/mol
* C=C(Cl)N(OC)C(=N)NO, Ea = 37.3 ± 0.7 kcal/mol

From C#C/C(=C\C=O)O/C=N/C=N
* N=C/N=C/OC1=C=COC=C1, Ea = 24.7 ± 0.8 kcal/mol
* N=CN(C=O)C=C=C=CC=O, Ea = 36.0 ± 0.8 kcal/mol
* C#C/C(=C\C=O)OC=N.C#N, Ea = 70.8 ± 0.8 kcal/mol

From CCS/C=C(\C)S
* C=C.CC(S)C=S, Ea = 50.9 ± 0.5 kcal/mol
* CCSCC(C)=S, Ea = 52.9 ± 0.5 kcal/mol
* C=C(S)C=S.CC, Ea = 66.1 ± 2.1 kcal/mol
* CCS/C(C)=C/S, Ea = 87.0 ± 0.5 kcal/mol

From C/C(O)=C(/N)CC(N)(O)F
* C/C(O)=C(/N)CC(=N)O.F, Ea = 27.6 ± 0.7 kcal/mol
* C/C(O)=C(/N)CC(=N)F.O, Ea = 62.7 ± 0.7 kcal/mol